Computed activation energies (gas phase, no zero-point energy; relative to separate molecules; machine-learned potential)

Reactant: C=NOC(Cl)(CC)CC
Product: C=NO/C(=C\C)CC.Cl
Barrier: 35.1 ± 0.6 kcal/mol

Reactant: C=NOC(Cl)(CC)CC
Product: C#N.CCC(O)(Cl)CC
Barrier: 53.9 ± 0.6 kcal/mol

Reactant: C=NOC(Cl)(CC)CC
Product: CCC(=O)CC.N=CCl
Barrier: 54.3 ± 0.6 kcal/mol

Reactant: C=NOC(Cl)(CC)CC
Product: C=NOC(C)(CC)CCl
Barrier: 68.3 ± 0.7 kcal/mol

Reactant: C=NOC(Cl)(CC)CC
Product: [CH]NOC(Cl)(CC)CC
Barrier: 80.0 ± 0.6 kcal/mol

Reactant: C#CC1=NON1.C/N=C(\N)CS
Product: C=NC(N)(CS)C(=C)C1=NON1
Barrier: 36.4 ± 0.8 kcal/mol

Reactant: C#CC1=NON1.C/N=C(\N)CS
Product: C=NC(N)(/C=C/C1=NON1)CS
Barrier: 38.7 ± 0.8 kcal/mol

Reactant: C#CC1=NON1.C/N=C(\N)CS
Product: C=C(C1=NON1)N(C)C(=N)CS
Barrier: 46.8 ± 0.8 kcal/mol

Reactant: F[C@H]1CN[C@H]2N[C@H]21
Product: FC1[CH-][NH+]=CNC1
Barrier: 39.0 ± 0.5 kcal/mol

Reactant: F[C@H]1CN[C@H]2N[C@H]21
Product: N=C1CNCC1F
Barrier: 51.3 ± 0.6 kcal/mol

Reactant: F[C@H]1CN[C@H]2N[C@H]21
Product: N[C@@H]1[CH-][NH+]=C[C@@H]1F
Barrier: 54.1 ± 0.5 kcal/mol

Reactant: F[C@H]1CN[C@H]2N[C@H]21
Product: NC[C@H](F)[C@H]1C=N1
Barrier: 56.1 ± 0.5 kcal/mol

Reactant: F[C@H]1CN[C@H]2N[C@H]21
Product: N[C@@H]1C=NC[C@@H]1F
Barrier: 58.7 ± 0.5 kcal/mol

Reactant: F[C@H]1CN[C@H]2N[C@H]21
Product: C1=C[C@@H]2N[C@@H]2N1.F
Barrier: 64.1 ± 0.5 kcal/mol

Reactant: F[C@H]1CN[C@H]2N[C@H]21
Product: F[C@@H]1N[C@@H]2NC[C@@H]21
Barrier: 81.1 ± 0.5 kcal/mol

Reactant: C[C@H]1C[C@@](N)(SS)N1C
Product: CNC(C)CC(=N)SS
Barrier: 53.7 ± 0.6 kcal/mol

Reactant: C[C@H]1C[C@@](N)(SS)N1C
Product: C/N=C(\N)SS.C=CC
Barrier: 67.6 ± 2.1 kcal/mol

Reactant: C[C@H]1C[C@@](N)(SS)N1C
Product: CC(C)N(C)C(=N)SS
Barrier: 93.5 ± 0.6 kcal/mol

Reactant: CCC1CN=C1SC#N
Product: C=N/C(=C/CC)SC#N
Barrier: 34.2 ± 0.6 kcal/mol

Reactant: CCC1CN=C1SC#N
Product: C=N/C(=C\CC)SC#N
Barrier: 39.0 ± 0.6 kcal/mol

Reactant: CCC1CN=C1SC#N
Product: C=C.N#CSC1=CCN1
Barrier: 64.9 ± 0.6 kcal/mol

Reactant: CCC1CN=C1SC#N
Product: C/C=C/C/N=C/SC#N
Barrier: 66.1 ± 2.1 kcal/mol

Reactant: CCC1CN=C1SC#N
Product: CCC1CN=C(C#N)S1
Barrier: 90.4 ± 0.6 kcal/mol

Reactant: C/N=C(/N)O.F/C=C/C(S)N1OS1
Product: C/[NH+]=C(/N)O.F/C=C/C([S-])N1OS1
Barrier: -2.5 ± 0.9 kcal/mol

Reactant: C/N=C(/N)O.F/C=C/C(S)N1OS1
Product: CN(C(=N)O)[C@H](F)C[C@@H](S)N1OS1
Barrier: 26.7 ± 0.9 kcal/mol

Reactant: C/N=C(/N)O.F/C=C/C(S)N1OS1
Product: CN(C(=N)O)[C@H](F)C[C@H](S)N1OS1
Barrier: 27.8 ± 0.9 kcal/mol

Reactant: C/N=C(/N)O.F/C=C/C(S)N1OS1
Product: C=N[C@](N)(O)[C@H](F)C[C@@H](S)N1OS1
Barrier: 43.9 ± 0.9 kcal/mol

Reactant: C/N=C(/N)O.F/C=C/C(S)N1OS1
Product: C/N=C(\O)N[C@H](F)C[C@@H](S)N1OS1
Barrier: 59.4 ± 0.9 kcal/mol